Computed barriers and reaction energies (gas phase, electronic energies; relative to separate molecules; closed-shell steps only)

CO/[CH:4]=C\C=[CH2:3].FC(F)C[C:1](Cl)=[O:2] → CO[C@H:4]1C=C[CH2:3][O:2][C@@:1]1(Cl)CC(F)F ([4+2] cycloaddition): formed C1–C4, O2–C3; barrier 34.9 ± 0.9 kcal/mol   ΔE = -16.0 ± 0.9 kcal/mol

---

CC(C)[CH2:1]C(Cl)=[O:2].CO/C=C/[CH:4]=[CH2:3] → CO/C=C/[CH:4]([O:2]/C(Cl)=[CH:1]\C(C)C)[CH3:3] (addition): broken C1–H5; formed O2–C4, H5–C3; barrier 39.6 ± 0.9 kcal/mol   ΔE = 6.1 ± 0.9 kcal/mol

C=[CH:3]/C=[CH:4]/OC.CC(C)C[C:1](Cl)=[O:2] → C=[C:3]=C[C@@H:4](OC)[C@@:1](Cl)(CC(C)C)[OH:2] (addition): broken C3–H5; formed C1–C4, O2–H5; barrier 57.9 ± 0.9 kcal/mol   ΔE = 8.7 ± 0.9 kcal/mol

CO/C=C/[CH:3]=[CH2:2].C[CH:1](C)CC(=O)Cl → CO/C=C/[CH2:3][CH2:2][C:1](C)(C)CC(=O)Cl (addition): broken C1–H4; formed C1–C2, H4–C3; barrier 88.9 ± 1.1 kcal/mol   ΔE = -18.2 ± 0.9 kcal/mol

C=C/[CH:2]=[CH:3]/OC.C[CH:1](C)CC(=O)Cl → C=C[CH2:2][CH:3](OC)[C:1](C)(C)CC(=O)Cl (addition): broken C1–H4; formed C1–C3, H4–C2; barrier 91.6 ± 0.9 kcal/mol   ΔE = -15.3 ± 0.9 kcal/mol

---

C=C/[CH:3]=[CH:4]\OC.N#CC[CH2:1]C(Cl)=[O:2] → C=C[CH:3]([O:2]/C(Cl)=[CH:1]\CC#N)[CH2:4]OC (addition): broken C1–H5; formed O2–C3, H5–C4; barrier 48.5 ± 0.9 kcal/mol   ΔE = 7.6 ± 0.9 kcal/mol

---

C=C[C:4](OC)=[CH2:3].O=[C:1](CS)[Cl:2] → C=C[C:4](OC)([Cl:2])[CH2:3][C:1](=O)CS (two become one): broken C1–Cl2; formed C1–C3, Cl2–C4; barrier 22.1 ± 0.8 kcal/mol   ΔE = -10.7 ± 0.8 kcal/mol

C=C[C:4](OC)=[CH2:3].S[CH2:1]C(Cl)=[O:2] → C=C[C:4](OC)([O:2]/C(Cl)=[CH:1]\S)[CH3:3] (addition): broken C1–H5; formed O2–C4, H5–C3; barrier 33.0 ± 0.8 kcal/mol   ΔE = 3.2 ± 0.8 kcal/mol

COC(C=[CH2:3])=[CH2:2].O=C(Cl)C[SH:1] → CO/C(=C/[CH3:3])[CH2:2][S:1]CC(=O)Cl (addition): broken S1–H4; formed S1–C2, H4–C3; barrier 38.9 ± 0.8 kcal/mol   ΔE = -20.6 ± 0.8 kcal/mol

C=C(OC)[CH:2]=[CH2:3].O=C(Cl)C[SH:1] → C=C(OC)[CH:2]([S:1]CC(=O)Cl)[CH3:3] (addition): broken S1–H4; formed S1–C2, H4–C3; barrier 45.1 ± 2.1 kcal/mol   ΔE = -24.4 ± 0.8 kcal/mol

C=C(OC)[CH:2]=[CH2:3].O=C(Cl)C[SH:1] → C=C(OC)[CH2:2][CH2:3][S:1]CC(=O)Cl (addition): broken S1–H4; formed S1–C3, H4–C2; barrier 57.3 ± 0.8 kcal/mol   ΔE = -22.0 ± 0.8 kcal/mol

C=C[C:3](OC)=[CH2:2].O=C(Cl)C[SH:1] → C=C[CH:3](OC)[CH2:2][S:1]CC(=O)Cl (addition): broken S1–H4; formed S1–C2, H4–C3; barrier 62.4 ± 0.8 kcal/mol   ΔE = -14.6 ± 0.8 kcal/mol

---

C=[CH:4]C(OC)=[CH2:3].OCCC[C:1](Cl)=[O:2] → C=[C:4]=C(OC)[CH2:3][O:2][CH:1](Cl)CCCO (addition): broken C4–H5; formed C1–H5, O2–C3; barrier 65.3 ± 0.9 kcal/mol   ΔE = 21.8 ± 0.9 kcal/mol

C=C[C:3](OC)=[CH2:2].O=C(Cl)CC[CH2:1]O → C=C[C@:3](OC)([C@H:1](O)CCC(=O)Cl)[CH3:2] (addition): broken C1–H4; formed C1–C3, H4–C2; barrier 91.8 ± 0.9 kcal/mol   ΔE = -19.9 ± 0.9 kcal/mol

---

COC(C=[CH2:4])=[CH2:3].N#CCC[C:1](Cl)=[O:2] → COC1=C[CH2:4][C:1](Cl)(CCC#N)[O:2][CH2:3]1 ([4+2] cycloaddition): formed C1–C4, O2–C3; barrier 33.1 ± 0.9 kcal/mol   ΔE = -20.4 ± 0.9 kcal/mol

---

COC(C=[CH2:4])=[CH2:3].O=C(Cl)C[CH:1]=[CH2:2] → COC1=C[CH2:4][CH:1](CC(=O)Cl)[CH2:2][CH2:3]1 ([4+2] cycloaddition): formed C1–C4, C2–C3; barrier 25.1 ± 0.8 kcal/mol   ΔE = -45.1 ± 0.8 kcal/mol

COC(C=[CH2:4])=[CH2:3].O=C(Cl)C[CH:1]=[CH2:2] → COC1=C[CH2:4][CH2:2][CH:1](CC(=O)Cl)[CH2:3]1 ([4+2] cycloaddition): formed C1–C3, C2–C4; barrier 26.6 ± 0.9 kcal/mol   ΔE = -45.6 ± 0.8 kcal/mol

C=C(OC)[CH:2]=[CH2:3].C=[CH:1]CC(=O)Cl → C=C(OC)[CH2:2][CH2:3][C:1](=C)CC(=O)Cl (addition): broken C1–H4; formed C1–C3, H4–C2; barrier 89.6 ± 0.9 kcal/mol   ΔE = -24.3 ± 0.8 kcal/mol

---

COC(C=[CH2:4])=[CH2:3].O=C(Cl)C[C:1](O)=[O:2] → COC1=C[CH2:4][O:2][C:1](O)(CC(=O)Cl)[CH2:3]1 ([4+2] cycloaddition): formed C1–C3, O2–C4; barrier 36.2 ± 0.9 kcal/mol   ΔE = -7.6 ± 0.9 kcal/mol

COC(C=[CH2:3])=[CH2:2].O=C(O)[CH2:1]C(=O)Cl → CO/C(=C\[CH3:3])[CH2:2][CH:1](C(=O)O)C(=O)Cl (addition): broken C1–H4; formed C1–C2, H4–C3; barrier 57.1 ± 0.9 kcal/mol   ΔE = -20.0 ± 0.9 kcal/mol